Calculated barriers (electronic energies, gas phase; relative to separate molecules; ±0.04 eV)

**CC#CNC#N.O=C1CSOO1**
- CC(=C=NC#N)C1(O)CSOO1: barrier 1.15 eV

* * *

**CC(=O)NS.CC1(C=O)C=N1**
- C=C(NS)O[C@H]1N[C@@]1(C)C=O: barrier 1.58 eV